Easiest reactions found, calculated (electronic energies, gas phase; closed-shell steps only)

Start: C#CC/C=C/[N+](=O)[O-]
→ [O-][N+]1=CC2CC2=CO1: Ea = 233 ± 2 kJ/mol, ΔE 83 ± 2 kJ/mol
→ C#CC/C=C/ON=O: Ea = 262 ± 2 kJ/mol, ΔE 4 ± 2 kJ/mol
→ C#CCC=C=[N+]([O-])O: Ea = 271 ± 2 kJ/mol, ΔE 168 ± 2 kJ/mol
→ C#C/C=C/C=[N+](/[O-])O: Ea = 309 ± 2 kJ/mol, ΔE 21 ± 2 kJ/mol

---

Start: C#C/C=C/[N+](=O)[O-]
→ C#CC1C=[N+]([O-])O1: Ea = 207 ± 2 kJ/mol, ΔE 103 ± 2 kJ/mol
→ C#C/C=C/ON=O: Ea = 247 ± 2 kJ/mol, ΔE -4 ± 2 kJ/mol
→ C#CC=C=[N+]([O-])O: Ea = 264 ± 2 kJ/mol, ΔE 169 ± 2 kJ/mol
→ [O-][N+]1=CC=C=CO1: Ea = 374 ± 2 kJ/mol, ΔE 121 ± 2 kJ/mol
→ O=CC1=CC1N=O: Ea = 407 ± 9 kJ/mol, ΔE 9 ± 2 kJ/mol

---

Start: O=[N+]([O-])/C=C\C1CO1
→ [O-]/[N+](O)=C/C=C1\CO1: Ea = 186 ± 2 kJ/mol, ΔE 57 ± 2 kJ/mol
→ [O-][N+]1=CC=COCO1: Ea = 218 ± 9 kJ/mol, ΔE -45 ± 2 kJ/mol